Reactions found by calculation (gas phase, electronic energies; reactants and products apart; closed-shell steps only; ±0.6 kcal/mol)

reactant: CC1O[CH:4]=C1[CH3:3].FC1([C:2]#[CH:1])C=C1
product: C[C@H]1O[C@@H:4](/[CH:1]=[CH:2]/C2(F)C=C2)C1=[CH2:3]
bonds: broken C3-H5; formed C1-C4, C2-H5
barrier: 31.2 kcal/mol
reaction energy: -43.4 kcal/mol


reactant: C[C@@H](C[CH:1]=[O:2])[C@H:3]1C[SiH2:4]1
product: C[C@H]1C[C@@H:1]2[O:2][SiH2:4]C[C@H:3]12
bonds: broken C3-Si4; formed C1-C3, O2-Si4
barrier: 32.5 kcal/mol
reaction energy: -44.5 kcal/mol

reactant: C[C@@H:1](CC=O)[C@H:2]1C[SiH2:3]1
product: C/[C:1](CC=O)=[CH:2]\C[SiH3:3]
bonds: broken C1-H4, C2-Si3; formed Si3-H4
barrier: 51.9 kcal/mol
reaction energy: -11.7 kcal/mol

reactant: C[C@H:1]([C@H]1C[SiH2]1)[CH2:2][CH:3]=O
product: C[C:1](C1C[SiH2]1)=[CH2:2].O=[CH2:3]
bonds: broken C1-H4, C2-C3; formed C3-H4
barrier: 65.8 kcal/mol
reaction energy: 27.6 kcal/mol

reactant: C[C@H]([C@H]1C[SiH2]1)[CH2:1]C=[O:2]
product: C[C@H]([C@H]1C[SiH2]1)/[CH:1]=C/[OH:2]
bonds: broken C1-H3; formed O2-H3
barrier: 71.1 kcal/mol
reaction energy: 8.5 kcal/mol


reactant: N#C[C@:2]([Si@@H](N)S)([CH3:1])[OH:3]
product: N#C[C:2]([SiH](N)S)=[CH2:1].[OH2:3]
bonds: broken C1-H4, C2-O3; formed O3-H4
barrier: 69.0 kcal/mol
reaction energy: 8.9 kcal/mol

reactant: C[C@]([Si@@H](N)S)([OH:1])[C:2]#[N:3]
product: C[C@]1([Si@@H](N)S)[O:1][C:2]1=[NH:3]
bonds: broken O1-H4; formed O1-C2, N3-H4
barrier: 83.3 kcal/mol
reaction energy: 25.7 kcal/mol


reactant: N1SS[NH:4]C1=[O:3].N[C:1](CS)=[O:2]
product: N[C:1](CS)([OH:2])[O:3]C1=[N:4]SSN1
bonds: broken N4-H5; formed C1-O3, O2-H5
barrier: 14.7 kcal/mol
reaction energy: 10.8 kcal/mol

reactant: N[C:1](CS)=[O:2].O=C1NSS[NH:3]1
product: N[C:1](CS)([OH:2])[N:3]1SSNC1=O
bonds: broken N3-H4; formed C1-N3, O2-H4
barrier: 17.0 kcal/mol
reaction energy: 0.9 kcal/mol

reactant: N1SSN[C:3]1=[O:2].NC(=O)C[SH:1]
product: NC(=O)C[S:1][C:3]1([OH:2])NSSN1
bonds: broken S1-H4; formed S1-C3, H4-O2
barrier: 35.0 kcal/mol
reaction energy: -5.6 kcal/mol

reactant: N1SSN[C:4]1=[O:3].NC(=[O:1])[CH2:2]S
product: N/C([O:1][C:4]1([OH:3])NSSN1)=[CH:2]\S
bonds: broken C2-H5; formed O1-C4, H5-O3
barrier: 35.6 kcal/mol
reaction energy: 17.5 kcal/mol